Computed reactions and barriers (gas phase, no zero-point energy; relative to separate molecules; machine-learned potential, ±0.7 kcal/mol)

reactant: CN(C)/[CH:1]=C/C(N)=[O:2].[CH2:3]=[PH:4]
product: CN(C)[CH:1]1C=C(N)[O:2][PH:4][CH2:3]1
bonds: formed C1–C3, O2–P4
barrier: 14.9 kcal/mol
reaction energy: -20.3 kcal/mol

reactant: CN(C)/[CH:1]=C/C(N)=[O:2].[CH2:3]=[PH:4]
product: CN(C)[CH:1]1C=C(N)[O:2][CH2:3][PH:4]1
bonds: formed C1–P4, O2–C3
barrier: 21.4 kcal/mol
reaction energy: -2.7 kcal/mol

reactant: CN(C)/C=C/C([NH2:1])=[O:2].[CH2:3]=[PH:4]
product: CN(C)/C=C/C(=[NH:1])[O:2][PH:4][CH3:3]
bonds: broken N1–H5; formed O2–P4, H5–C3
barrier: 27.4 kcal/mol
reaction energy: -19.6 kcal/mol

reactant: CN(C)/C=C/C(=O)[NH2:1].[CH2:2]=[PH:3]
product: CN(C)/C=C/C(=O)[NH:1][PH:3][CH3:2]
bonds: broken N1–H4; formed N1–P3, H4–C2
barrier: 35.0 kcal/mol
reaction energy: -34.1 kcal/mol

reactant: CN(C)/C=C/[C:1](=O)[NH2:2].[CH2:3]=[PH:4]
product: CN(C)/C=C/[C:1](=O)[CH2:3][PH:4][NH2:2]
bonds: broken C1–N2; formed C1–C3, N2–P4
barrier: 39.3 kcal/mol
reaction energy: -23.2 kcal/mol

reactant: CN(C)/C=C/C([NH2:1])=[O:2].[CH2:3]=[PH:4]
product: CN(C)/C=C/C(=[NH:1])[O:2][CH2:3][PH2:4]
bonds: broken N1–H5; formed O2–C3, H5–P4
barrier: 39.5 kcal/mol
reaction energy: 0.2 kcal/mol

reactant: CN(C)/[CH:1]=C/[CH:2]1CC1.[CH2:3]=[PH:4]
product: CN(C)[CH:1](C=[C:2]1CC1)[PH:4][CH3:3]
bonds: broken C2–H5; formed C1–P4, H5–C3
barrier: 25.6 kcal/mol
reaction energy: -13.0 kcal/mol

reactant: CN(C)/[CH:1]=C/[CH:2]1CC1.[CH2:3]=[PH:4]
product: CN(C)[CH:1](C=[C:2]1CC1)[CH2:3][PH2:4]
bonds: broken C2–H5; formed C1–C3, H5–P4
barrier: 28.7 kcal/mol
reaction energy: -10.2 kcal/mol

reactant: C=[PH:3].CN(C)/[CH:2]=[CH:1]/C1CC1
product: C=[P:3][CH:1](C1CC1)[CH2:2]N(C)C
bonds: broken P3–H4; formed C1–P3, C2–H4
barrier: 35.0 kcal/mol
reaction energy: -20.1 kcal/mol

reactant: CN(C)/[CH:1]=C/c1occ[cH:2]1.[CH2:3]=[PH:4]
product: CN(C)[C@@H:1]1C=C2OC=C[C@@H:2]2[CH2:3][PH:4]1
bonds: formed C1–P4, C2–C3
barrier: 11.8 kcal/mol
reaction energy: -20.3 kcal/mol

reactant: CN(C)/[CH:1]=C/c1occ[cH:2]1.[CH2:3]=[PH:4]
product: CN(C)[C@@H:1]1C=C2OC=C[C@@H:2]2[PH:4][CH2:3]1
bonds: formed C1–C3, C2–P4
barrier: 14.0 kcal/mol
reaction energy: -21.4 kcal/mol

reactant: C=[PH:3].CN(C)/[CH:2]=[CH:1]/c1ccco1
product: C=[P:3][CH:1](c1ccco1)[CH2:2]N(C)C
bonds: broken P3–H4; formed C1–P3, C2–H4
barrier: 36.4 kcal/mol
reaction energy: -18.1 kcal/mol

reactant: CN(C)/[CH:2]=[CH:1]/P(C)C.[PH3:3]
product: CN(C)[CH2:2][CH:1](P(C)C)[PH2:3]
bonds: broken P3–H4; formed C1–P3, C2–H4
barrier: 52.6 kcal/mol
reaction energy: -15.6 kcal/mol

reactant: C=CC/[CH:1]=[CH:2]/N(C)C.[PH3:3]
product: C=CC[CH2:1][CH:2](N(C)C)[PH2:3]
bonds: broken P3–H4; formed C1–H4, C2–P3
barrier: 34.2 kcal/mol
reaction energy: -18.1 kcal/mol

reactant: CN(C)/C=C/C[CH:1]=[CH2:2].[PH3:3]
product: CN(C)/C=C/C[CH:1]([CH3:2])[PH2:3]
bonds: broken P3–H4; formed C1–P3, C2–H4
barrier: 44.2 kcal/mol
reaction energy: -25.9 kcal/mol

reactant: CN(C)/C=C/C[CH:1]=[CH2:2].[PH3:3]
product: CN(C)/C=C/C[CH2:1][CH2:2][PH2:3]
bonds: broken P3–H4; formed C1–H4, C2–P3
barrier: 47.5 kcal/mol
reaction energy: -24.8 kcal/mol

reactant: C=CC/[CH:1]=[CH:2]/N(C)C.[PH3:3]
product: C=CC[CH:1]([CH2:2]N(C)C)[PH2:3]
bonds: broken P3–H4; formed C1–P3, C2–H4
barrier: 56.2 kcal/mol
reaction energy: -19.9 kcal/mol

reactant: CC/[CH:1]=[CH:2]/N(C)C.[PH3:3]
product: CC[CH2:1][CH:2](N(C)C)[PH2:3]
bonds: broken P3–H4; formed C1–H4, C2–P3
barrier: 35.4 kcal/mol
reaction energy: -17.7 kcal/mol

reactant: CC/[CH:1]=[CH:2]/N(C)C.[PH3:3]
product: CC[CH:1]([CH2:2]N(C)C)[PH2:3]
bonds: broken P3–H4; formed C1–P3, C2–H4
barrier: 52.1 kcal/mol
reaction energy: -19.3 kcal/mol